Lowest calculated barriers found (gas phase, no zero-point energy; reactants and products apart; closed-shell steps only; from a machine-learned potential)

# C=NCOCO.N#COC=O
* N=C(C/N=C\OCO)OC=O, barrier 33.1 ± 0.8 kcal/mol   ΔE -38.1 ± 0.8 kcal/mol
* C=NCOCOC#N.O=CO, barrier 56.2 ± 0.8 kcal/mol   ΔE -8.5 ± 0.8 kcal/mol
# C=C(O)C(=O)NCC
* C=C(O)/C(O)=N\CC, barrier 51.4 ± 0.6 kcal/mol   ΔE +18.5 ± 0.6 kcal/mol
* CC/N=C(\O)C(C)=O, barrier 53.8 ± 0.6 kcal/mol   ΔE +2.7 ± 0.6 kcal/mol
* C=C=O.CCN.[C-]#[O+], barrier 55.5 ± 0.6 kcal/mol   ΔE +39.0 ± 0.6 kcal/mol
* C/C=[NH+]/C([O-])=C(\C)O, barrier 56.3 ± 0.6 kcal/mol   ΔE +33.2 ± 2.1 kcal/mol
* CCNC1(O)CC1=O, barrier 58.7 ± 0.6 kcal/mol   ΔE +49.4 ± 0.6 kcal/mol
* C=C.C=C(O)C(=N)O, barrier 65.6 ± 0.6 kcal/mol   ΔE +36.1 ± 0.6 kcal/mol
* C=CO.CCN=C=O, barrier 87.7 ± 0.6 kcal/mol   ΔE +23.7 ± 0.6 kcal/mol
# C=C(C)C1(NC)CCCC1=O
* C.C#CC1(NC)CCCC1=O, barrier 125.1 ± 0.8 kcal/mol   ΔE +34.7 ± 0.8 kcal/mol